Computed reactions, easiest found (gas phase, no zero-point energy; reactants and products apart; closed-shell steps only; machine-learned potential, ±3 kJ/mol)

Start: C=C(C)CO[N+](=O)[O-].CS

| product | reaction energy (kJ/mol) | barrier (kJ/mol) |
|---|---|---|
| C=C(C)CON(O)OSC | +44 | 166 |


Start: COC[NH+]=C=NC[N+](=O)[O-]

| product | reaction energy (kJ/mol) | barrier (kJ/mol) |
|---|---|---|
| COC[NH+]=C=N/C=[N+](\[O-])O | +21 | 240 |
| COC[NH+]=C=NCON=O | -18 | 289 |


Start: BC.O=[N+]([O-])OCBr

| product | reaction energy (kJ/mol) | barrier (kJ/mol) |
|---|---|---|
| CBOCBr.O=[NH+][O-] | -295 | 66 |
| CBO[NH+]([O-])OCBr | -163 | 104 |
| BOCBr.C[N+](=O)[O-] | -239 | 119 |


Start: CC[C@H]1N[C@]1(C)OC

| product | reaction energy (kJ/mol) | barrier (kJ/mol) |
|---|---|---|
| CCC1N=C1C.CO | +95 | 258 |